Loss of hydrogen bromide: 6 computed examples (gas phase, electronic energies; products apart; closed-shell steps only; machine-learned potential)

(barrier, reaction energy; kcal/mol)
O=C=C1COCC1C(=O)Br → Br.O=C=C1COCC1=C=O: 44 ± 1, +33 ± 1
C=C(Br)/C=C(\Cl)CNPCl → Br.C#C/C=C(\Cl)CNPCl: 60 ± 2, +31 ± 1
CC(=C=C=O)CC(=N)Br → Br.CC(=C=C=O)CC#N: 37 ± 1, +6 ± 1
C[C@](O)(Br)[C@](C)(O)Br → Br.CC(=O)C(C)(O)Br: 27 ± 1, +8 ± 1
CC[C@@](C)(Br)C[C@@H](C)Cl → Br.C=C(CC)CC(C)Cl: 48 ± 1, +22 ± 1
NCC(Br)OCCC=O → Br.N/C=C\OCCC=O: 43 ± 1, +21 ± 1